Computed reactions, easiest found (gas phase, electronic energies; products apart; from a machine-learned potential)

CCC#CC(=C=N)OC
- CCC=C=C(C#N)OC: reaction energy -28.0 ± 0.6 kcal/mol, barrier 46.7 ± 0.6 kcal/mol  ([1,5] hydrogen shift)
- CC=C=C=C([C]N)OC: reaction energy 24.3 ± 0.6 kcal/mol, barrier 51.9 ± 0.8 kcal/mol  ([1,6] hydrogen shift)
- C=O.CCC#CC#CN: reaction energy 11.6 ± 0.6 kcal/mol, barrier 53.2 ± 0.6 kcal/mol  (loss of formaldehyde)
- C=[O+][C-](C#CCC)C=N: reaction energy 18.8 ± 2.1 kcal/mol, barrier 72.3 ± 2.1 kcal/mol  ([1,4] hydrogen shift)

---

CC1=C[C@H](C)[C@H]1CO
- C/C=C/C(C)=C/CO: reaction energy -8.3 ± 0.3 kcal/mol, barrier 35.1 ± 0.3 kcal/mol  (ring opening)
- C=O.CC1=CC(C)C1: reaction energy 20.7 ± 0.3 kcal/mol, barrier 46.9 ± 0.3 kcal/mol  (loss of formaldehyde)
- C[C@H]1C[C@]2(C)OC[C@H]12: reaction energy 5.4 ± 0.3 kcal/mol, barrier 65.9 ± 0.3 kcal/mol
- C=C1C(C)=CC1C.O: reaction energy 9.9 ± 0.3 kcal/mol, barrier 73.1 ± 0.3 kcal/mol  (loss of water)
- C[C@H]1[C@@H]2CO[C@H]1[C@@H]2C: reaction energy 7.1 ± 0.3 kcal/mol, barrier 76.4 ± 0.3 kcal/mol
- CC1=CC(C)=C1.CO: reaction energy 58.8 ± 0.3 kcal/mol, barrier 96.3 ± 2.1 kcal/mol  (loss of methanol)
- C.CC1=CC=C1CO: reaction energy 55.0 ± 0.3 kcal/mol, barrier 96.8 ± 2.0 kcal/mol  (loss of methane)

---

C[C@H](C=O)[C@H](N)F
- C/C=C/N.O=CF: reaction energy 15.7 ± 0.5 kcal/mol, barrier 40.5 ± 0.5 kcal/mol
- C/C(C=O)=C\N.F: reaction energy 7.2 ± 0.5 kcal/mol, barrier 42.0 ± 0.5 kcal/mol  (loss of hydrogen fluoride)
- CC(C=N)C=O.F: reaction energy 16.8 ± 0.5 kcal/mol, barrier 46.6 ± 0.5 kcal/mol  (loss of hydrogen fluoride)
- C/C=C\O.N=CF: reaction energy 28.2 ± 0.5 kcal/mol, barrier 49.6 ± 0.5 kcal/mol
- C[C@@H]1[C@@H](O)N[C@@H]1F: reaction energy 12.4 ± 0.5 kcal/mol, barrier 57.6 ± 0.5 kcal/mol
- C/C(C=O)=C/F.N: reaction energy 20.7 ± 0.5 kcal/mol, barrier 67.0 ± 0.5 kcal/mol  (loss of ammonia)
- C=CC(N)F.C=O: reaction energy 32.8 ± 0.5 kcal/mol, barrier 81.1 ± 0.5 kcal/mol  (loss of formaldehyde)
- CCC=O.N=CF: reaction energy 19.7 ± 0.5 kcal/mol, barrier 102.9 ± 0.5 kcal/mol